Isomers by computed energy, kJ/mol (electronic energies, gas phase; best shapes found)

isomer,energy
C/C=[O+]\[BH2-]C/N=C\F,0
B/C=N/[C@H](F)[C@@H](C)O,21 ± 2
BCN1O[C@H](C)[C@H]1F,198 ± 2

isomer,energy
CN/N=C\C(C)=O,0
C/N=N/C=C(/C)O,22 ± 2
CO/C(C)=C\N=N,93 ± 2
CNN=C=C(C)O,133 ± 2
CN[NH+]=C=C(C)[O-],165 ± 2

isomer,energy
O=C[C@H]1CC=C[C@@H](O)C1,0
C1=CO[C@@H]2CCO[C@H]2C1,43 ± 2
C=C[C@H]1OC=CC[C@@H]1O,68 ± 2
C[C@@H]1O[C@H]2CC=CO[C@H]12,150 ± 2
C=CCOC(C=C)C=O,155 ± 2
C=C=CC(O)C/C=C\O,157 ± 2

isomer,energy
CC(=S)NCC(N)N=N,0
CC1=NCC(N)N(N)S1,12 ± 3
C/N=C(/C)SN(N)C=N,63 ± 3
C=C1NCC(N)N(N)S1,73 ± 3
C/C=N/CC(N)[N+](=N)[S-],79 ± 3
C/C(=N/CC=N)SNN,97 ± 3

isomer,energy
C=C(PS)/C(C)=C\O,0
C[C@]1([C@H]2CP2)S[C@H]1O,43 ± 2
C=C(C(C)=P)C(O)S,67 ± 2
C/C(=C1\CP1)C(O)S,87 ± 2

isomer,energy
C=CC(=O)OC(=O)/C(S)=C/C,0
C=CC(=O)OC(=O)C(=S)CC,15 ± 3
C=CC(=O)OSC(=C=O)CC,85 ± 3

isomer,energy
CN[SiH2]C(C)CC(C)=O,0
CO[C@]1(C)C[C@@H](C)[SiH2]N1,6 ± 3
CO/C(C)=N\[SiH2]C(C)C,38 ± 3
CO/C(C)=C\C(C)[SiH2]N,55 ± 3
C=C(CC(C)[SiH2]N)OC,58 ± 3

isomer,energy
C[C@H]1CSC[C@H](O)C1,0
CC1(C)CC(O)CS1,13 ± 2
C=C(C)CC(O)CS,81 ± 2
C=C(C)CC(S)CO,89 ± 2

isomer,energy
C#C[C@H]1C=C[C@H](C#N)[C@H]1C,0
C=C1[C@@H]2[C@H](C)C(C#N)=C[C@H]12,0
C=C=C/C=C\C(C#N)C=C,74 ± 3
C#CC/C=C\C(C#N)C=C,93 ± 3

isomer,energy
CC[C@]1(C)C(=N)CO[C@@H]1C,0
CC[C@](C)(C#N)[C@@H](C)OC,8 ± 3
CC[C@]1([C@@H](C)OC)CC1=N,165 ± 3